Lowest calculated barriers found (electronic energies, gas phase; products apart, ions in contact; from a machine-learned potential)

N=C([O-])C[N+](=O)[O-]

| product | barrier (kJ/mol) | reaction energy (kJ/mol) |
|---|---|---|
| C=[N+]([O-])O.N#C[O-] | 55 ± 2 | -21 ± 2 |
| C=[N+]([O-])[O-].N=C=O | 118 ± 2 | 111 ± 2 |
| NC(=O)C=[N+]([O-])[O-] | 165 ± 2 | -59 ± 2 |
| N=C(O)C=[N+]([O-])[O-] | 280 ± 2 | -26 ± 2 |

C=NC(=C=O)NNCC

| product | barrier (kJ/mol) | reaction energy (kJ/mol) |
|---|---|---|
| C=NC(=N)C(=O)NCC | 123 ± 3 | -256 ± 3 |
| C=NC(=N)C=O.CC=N | 164 ± 3 | -83 ± 3 |
| C#N.CCNNC#CO | 263 ± 3 | 142 ± 3 |
| C=NC1=C(O)N(CC)N1 | 264 ± 3 | 13 ± 3 |

N=C=C1CN1

| product | barrier (kJ/mol) | reaction energy (kJ/mol) |
|---|---|---|
| C=C([NH-])C#[NH+] | 142 ± 8 | 50 ± 1 |
| N=C1C2CN12 | 248 ± 2 | -18 ± 2 |
| C1=NC12CN2 | 253 ± 1 | 45 ± 2 |
| N#CC1=NC1.[H][H] | 306 ± 2 | 30 ± 2 |